Computed barriers and reaction energies (gas phase, electronic energies)

CC(C)[C@@H:1]1[O:2][C@H:3]1[Si:4](C)(C)C → CC(C)[CH:1]([CH:3]=[O:2])[Si:4](C)(C)C (rearrangement): broken C1–O2, C3–Si4; formed C1–Si4; ΔE -87 ± 3 kJ/mol; barrier 217 ± 9 kJ/mol

CC(C)[C@@H:1]1[O:2][C@H:3]1[Si:4](C)(C)C → CC(C)/[CH:1]=[CH:3]\[O:2][Si:4](C)(C)C (rearrangement): broken C1–O2, C3–Si4; formed O2–Si4; ΔE -160 ± 3 kJ/mol; barrier 219 ± 9 kJ/mol

CC(C)[C@@H:1]1[O:2][C@H:3]1[Si:4](C)(C)C → CC(C)/[CH:1]=[CH:3]/[O:2][Si:4](C)(C)C (rearrangement): broken C1–O2, C3–Si4; formed O2–Si4; ΔE -158 ± 3 kJ/mol; barrier 222 ± 9 kJ/mol

CC(C)[C@@H]1[O:1][C@H:2]1[Si:3](C)(C)[CH3:4] → CC(C)C1[O+:1]([Si:3](C)(C)[CH2-:4])[CH2:2]1 (rearrangement): broken C2–Si3, C4–H5; formed O1–Si3, C2–H5; ΔE 182 ± 3 kJ/mol; barrier 387 ± 3 kJ/mol